Calculated reactions (gas phase, electronic energies; relative to separate molecules)

C[SiH2][C@@](C)(Cl)[C@@H](O)S
1. C[SiH2]C(C)(Cl)C=S.O; Ea = 40.5 ± 0.6 kcal/mol
2. C[SiH2]C(C)(Cl)C=O.S; Ea = 46.5 ± 0.6 kcal/mol
3. CC(C)([SiH2]Cl)C(O)S; Ea = 52.4 ± 0.6 kcal/mol
4. C[SiH2]/C(C)=C(\O)S.Cl; Ea = 53.6 ± 0.6 kcal/mol
5. C=C([SiH2]C)C(O)S.Cl; Ea = 53.6 ± 0.6 kcal/mol
6. C[SiH2]C(C)Cl.OC=S; Ea = 74.3 ± 0.6 kcal/mol
7. C[SiH2]C(C)Cl.O=CS; Ea = 87.8 ± 0.6 kcal/mol
C=C=CNCCl
1. C=C=CN=C.Cl; Ea = 28.7 ± 0.4 kcal/mol
2. C=C[CH-]/[NH+]=C/Cl; Ea = 39.2 ± 0.4 kcal/mol
3. C#CC.N=CCl; Ea = 51.6 ± 0.5 kcal/mol
4. C#CCCl.C=N; Ea = 52.0 ± 0.4 kcal/mol
5. C=C/C=N/CCl; Ea = 55.9 ± 0.4 kcal/mol
C=CC1=NNO1.CCC1=COC1
1. C/C=C1/CO[C@@H]1[C@@H](C)C1=NNO1; Ea = 29.6 ± 0.9 kcal/mol
2. CCC1=CO[C@@H]1[C@@H](C)C1=NNO1; Ea = 34.5 ± 0.8 kcal/mol